Calculated reaction path (electronic energies, gas phase; from a machine-learned potential, ±0.7 kcal/mol)

ClC#CC1(Cl)OC=C(Cl)S1 → ClC(Cl)=C=C1OC=C(Cl)S1 ([1,3] shift of a group)

11
reactant, positions in Å
Cl 3.039 -2.776 2.092
C 2.068 -1.644 1.435
C 1.343 -0.809 0.961
C 0.498 0.195 0.353
Cl 0.891 1.810 1.104
O -0.853 -0.077 0.595
C -1.628 0.419 -0.426
C -0.982 0.663 -1.566
Cl -1.662 1.237 -3.016
S 0.726 0.286 -1.454
H -2.676 0.522 -0.210

11
transition state, 31.2 kcal/mol above the reactant
Cl 3.202 -1.291 2.515
C 1.989 -1.252 1.454
C 1.089 -1.540 0.659
C 0.209 -0.751 -0.071
Cl 1.401 1.443 1.266
O -0.997 -0.478 0.373
C -1.644 0.429 -0.414
C -0.971 0.757 -1.526
Cl -1.458 1.826 -2.744
S 0.548 -0.074 -1.585
H -2.601 0.757 -0.056

11
product, -9.0 kcal/mol relative to the reactant
Cl 2.808 -2.058 2.050
C 2.169 -0.477 1.762
C 1.183 -0.244 0.952
C 0.241 -0.031 0.069
Cl 2.967 0.759 2.670
O -1.095 -0.026 0.400
C -1.885 0.224 -0.690
C -1.242 0.413 -1.840
Cl -1.935 0.742 -3.357
S 0.497 0.285 -1.650
H -2.942 0.239 -0.497

Changing bonds at start, saddle and product (Å; atoms numbered as listed): C4–Cl5 1.82, 2.83, 3.85; C2–Cl5 3.66, 2.77, 1.73